Calculated relative energies of isomers, eV (gas phase, electronic energies; best shapes found; machine-learned potential, ±0.03 eV)

C=C(N=C=O)OC(=O)OC < C=C=NC(=O)OC(=O)OC < C#CNC(=O)OC(=O)OC < C#C/N=C(\O)OC(=O)OC
0.00, 0.74, 1.03, 1.52

N#COC(=N)C1COCC1=O < N#COC1=NO[C@@H]2COC[C@H]12 < N#CO/C(=N/O)C1C=COC1 < [C]1N[C@H]2OC[C@H]3ON=C(O1)[C@H]32 < N#CO/C(N=O)=C1/CCOC1 < N#COC(N=O)C1=CCOC1
0.00, 1.56, 1.88, 2.07, 2.66, 2.80

CC1COB1CS < CC1[S+]2C[B-]12CO < C=C[B-]1(CO)C[SH+]1
0.00, 1.02, 1.29

CC[C@@H]1C=N[C@H](O)C1 < CCC(C)/C=N\C=O < CCC(C=N)CC=O
0.00, 0.25, 0.37

C/C=C(C)/C(O)=N/OC < C/C=C(C)\C(O)=N\OC < CON1C(O)=C(C)C1C
0.00, 0.11, 1.23

C=C(O)P1CCNC1 < CC12NCCP1CO2 < C=C1OCP1CCN
0.00, 0.44, 1.07

C=C(OBF)C(=O)SCF < O=C(SCF)/C(BO)=C/F < O=C(SCF)/C(BO)=C\F < O=C(SCF)C1(CF)BO1 < FCOC(=S)C1(CF)BO1
0.00, 1.32, 1.38, 2.56, 2.95

C[n+]1cccc([O-])c1 < C=NC1CC=CC1=O < C=NC1C=CCC1=O < CN1[C@@H]2C(=O)C=C[C@@H]21
0.00, 0.27, 0.50, 1.05

C=C/C(N)=C(/C)CC < CCC1(C)CC=C1N < CCC(C)CC=C=N < CC1([C]N)CCCC1
0.00, 0.27, 0.37, 0.99

CCC1C=C(N)C(Cl)=N1 < CCC1CC(=N)C(Cl)=N1 < CCC1=NC(Cl)=C(N)C1 < C/C=C1/CC(N)C(Cl)=N1 < CCC1=CC(N)C(Cl)=N1
0.00, 0.05, 0.09, 0.22, 0.32